Calculated reactions, lowest barriers found (electronic energies, gas phase; products apart; ±0.05 eV)

Start: C#CC[C@@H]1NC(=O)[C@@H]1Oc1ccccc1
  C#CC/C=[NH+]\C([O-])=C\Oc1ccccc1   Ea = 2.30 eV; ΔE 2.01 eV  (ring opening)
  C#CC/C=C\Oc1ccccc1.N=C=O   Ea = 2.40 eV; ΔE 0.42 eV  (retro-[2+2] cycloaddition)
  C#C/C=C\N/C(O)=C/Oc1ccccc1   Ea = 3.27 eV; ΔE 0.66 eV
  C#CC[C@H]1[C@@H](Oc2ccccc2)N1C=O   Ea = 4.26 eV; ΔE 0.84 eV